Reactions found by calculation (gas phase, no zero-point energy; products apart; closed-shell steps only; machine-learned potential, ±0.6 kcal/mol)

reactant: O=CN(C[CH:1]=[CH2:2])C[NH2:3]
product: O=CN1C[CH:1]([CH3:2])[NH:3]C1
bonds: broken N3-H4; formed C1-N3, C2-H4
barrier: 61 kcal/mol
reaction energy: -13 kcal/mol

reactant: O=CN(C[CH:1]=[CH2:2])C[NH2:3]
product: O=CN1C[CH2:1][CH2:2][NH:3]C1
bonds: broken N3-H4; formed C1-H4, C2-N3
barrier: 61 kcal/mol
reaction energy: -15 kcal/mol

reactant: C=CC[N:1](C=O)[CH2:2][NH2:3]
product: C=CC[NH:1]C=O.[CH2:2]=[NH:3]
bonds: broken N1-C2, N3-H4; formed N1-H4
barrier: 66 kcal/mol
reaction energy: +21 kcal/mol

reactant: NC[N:2]([CH2:1]C=[CH2:4])[CH:3]=O
product: C(=[CH2:1])[CH3:4].NC[N:2]=[C:3]=O
bonds: broken C1-N2, C3-H5; formed C4-H5
barrier: 69 kcal/mol
reaction energy: +8 kcal/mol

* * *

reactant: O=CN(Cc1ccc(F)cc1)[CH2:1][CH2:2][NH2:3]
product: O=CN(Cc1ccc(F)cc1)[CH:1]=[CH2:2].[NH3:3]
bonds: broken C1-H4, C2-N3; formed N3-H4
barrier: 71 kcal/mol
reaction energy: +12 kcal/mol

reactant: O=CN(CC[NH2:1])C[c:2]1ccc(F)c[cH:3]1
product: O=CN1CC[NH:1][C@@H:3]2C=C(F)C=C[C@H:2]2C1
bonds: broken N1-H4; formed N1-C3, C2-H4
barrier: 84 kcal/mol
reaction energy: +24 kcal/mol

reactant: NCC[N:1](Cc1ccc(F)cc1)[CH:2]=O
product: NCC[NH:1]Cc1ccc(F)cc1.[O+]#[C-:2]
bonds: broken N1-C2, C2-H3; formed N1-H3
barrier: 85 kcal/mol
reaction energy: +17 kcal/mol